Loss of propene, calculated barrier and reaction energy (gas phase, no zero-point energy; products apart; closed-shell steps only)

(barrier, reaction energy; kcal/mol)
- C=C(C)[Si](C)(O)NC(C)C → C=CC.CC(C)/N=[Si](\C)O: 84.5 ± 2.1, +50.6 ± 0.7
- C=CCC(C)(CS)SC → C=C(CS)SC.C=CC: 59.6 ± 0.7, +22.2 ± 0.6
- C=CCCCCF → C=CC.C=CCF: 59.1 ± 0.5, +24.7 ± 0.5
- C/N=C(/OC(C)C)C(N)=O → C/N=C(/O)C(N)=O.C=CC: 65.3 ± 0.7, +18.5 ± 0.7
- C/C=C/C(=C=C(C)N)CC → C=CC.CCC#CC(C)=N: 72.2 ± 0.8, +21.8 ± 0.7
- C=C(C)[Si](C)(O)NC(C)C → C=CC.CC(C)/N=[Si](/C)O: 87.5 ± 2.2, +49.9 ± 0.7
- C=NC(C)(CN)CCC → C/N=C(\C)CN.C=CC: 53.8 ± 0.6, +19.6 ± 0.6
- C=C(C)C(O)[SiH2]C → C=CC.C[SiH2]C=O: 91.9 ± 0.5, +21.7 ± 0.5
- CC(C)SC1=COCCC1 → C=CC.S=C1CCCOC1: 52.8 ± 0.7, +28.3 ± 0.7
- CC(C)C(N)=C=S → C=CC.NC#CS: 54.5 ± 0.5, +37.5 ± 0.5
- C=CCCCPN → C=CC.C=CPN: 57.8 ± 0.5, +22.6 ± 0.5
- CC(C)CC(F)=S → C=C(F)S.C=CC: 54.4 ± 0.5, +36.9 ± 0.5